Computed reactions and their energies (electronic energies, gas phase; products apart; closed-shell steps only)

**C=CC(=O)CC(=O)OC**
1. COC(=O)CC1=CCO1; reaction energy 27 ± 1 kcal/mol
2. C=C/C(O)=C\C(=O)OC; reaction energy 4 ± 1 kcal/mol
3. C=C/C(O)=C/C(=O)OC; reaction energy -5 ± 1 kcal/mol
4. COC(=O)[C@@H]1C(=O)[C@@H]1C; reaction energy 22 ± 1 kcal/mol
5. C=C=C(O)CC(=O)OC; reaction energy 24 ± 1 kcal/mol
6. COC(=O)C1CCC1=O; reaction energy 2 ± 1 kcal/mol
7. C=CC(=O)CC=O.C=O; reaction energy 35 ± 1 kcal/mol
**C#CCCC(=O)/C=C/N**
1. C#CCCC(=O)CC=N; reaction energy 6 ± 1 kcal/mol
2. NC1C=C2CCC(=C1)O2; reaction energy 39 ± 1 kcal/mol
3. N/C=C/C1(O)C=C=CC1; reaction energy 53 ± 1 kcal/mol
4. N/C=C/C1=CCC=CO1; reaction energy -15 ± 1 kcal/mol
5. C=C1CCC(=C=CN)O1; reaction energy 7 ± 1 kcal/mol
**CC(=O)/C=C\OC(F)(F)F**
1. CC(O)=C=COC(F)(F)F; reaction energy 25 ± 1 kcal/mol
2. C=C(O)/C=C\OC(F)(F)F; reaction energy 10 ± 1 kcal/mol
3. CC(=O)/C=C\F.O=C(F)F; reaction energy 14 ± 1 kcal/mol
4. C/C(=C/C=O)OC(F)(F)F; reaction energy 2 ± 1 kcal/mol
5. C[C@@]12O[C@@H]1[C@H]2OC(F)(F)F; reaction energy 58 ± 1 kcal/mol
6. CC(=O)C(C=O)C(F)(F)F; reaction energy -5 ± 1 kcal/mol
**O=CCC(=O)/C=C/C1CC1**
1. O=C/C=C(O)\C=C\C1CC1; reaction energy 5 ± 1 kcal/mol
2. C=C/C=C\CC(=O)CC=O; reaction energy -6 ± 1 kcal/mol
3. C=CC/C=C/C(=O)CC=O; reaction energy -4 ± 1 kcal/mol
4. C=CO.O=C=C=CC1CC1; reaction energy 50 ± 1 kcal/mol
5. O=C(/C=C/O)/C=C/C1CC1; reaction energy 5 ± 1 kcal/mol
6. O=C1C=COC1CC1CC1; reaction energy -8 ± 1 kcal/mol
**C=CCC(=O)/C=C\S**
1. C=CC/C(O)=C/C=S; reaction energy -1 ± 1 kcal/mol
2. C=CCC(S)C=C=O; reaction energy 10 ± 1 kcal/mol
3. O=C1C=CSCCC1; reaction energy -14 ± 1 kcal/mol
4. C=CCC(O)=C=CS; reaction energy 29 ± 1 kcal/mol
5. C=CC.O=C=C=CS; reaction energy 41 ± 1 kcal/mol
6. C=C=C.O=C=CCS; reaction energy 46 ± 1 kcal/mol
**N/C=C/C(=O)CO**
1. NC1C=C(CO)O1; reaction energy 31 ± 1 kcal/mol
2. N/C=C/C1(O)CO1; reaction energy 27 ± 1 kcal/mol
3. N=CCC(=O)CO; reaction energy 7 ± 1 kcal/mol
4. [NH2+]=CC/C([O-])=C/O; reaction energy 52 ± 2 kcal/mol
5. C=O.NCC=C=O; reaction energy 38 ± 1 kcal/mol
6. N=C/C=C(/O)CO; reaction energy 15 ± 1 kcal/mol
7. NCC1OCC1=O; reaction energy 23 ± 1 kcal/mol
8. C=O.N/C=C/C=O; reaction energy 26 ± 1 kcal/mol
**CC(=O)/C=C\O**
1. C/C(O)=C/C=O; reaction energy 0 ± 1 kcal/mol
2. CC1=CC(O)O1; reaction energy 32 ± 1 kcal/mol
3. C.O=C=CC=O; reaction energy 24 ± 1 kcal/mol
4. C=C(O)/C=C\O; reaction energy 17 ± 1 kcal/mol
5. CC(O)=C=CO; reaction energy 36 ± 1 kcal/mol
6. O=C1CC1CO; reaction energy 42 ± 1 kcal/mol
7. CC(=O)C=C=O.[H][H]; reaction energy 33 ± 1 kcal/mol
8. C.O=C=C=CO; reaction energy 42 ± 1 kcal/mol
9. C#CC(C)=O.O; reaction energy 43 ± 1 kcal/mol
**CS/C=C\C(=O)CCl**
1. CSC1C=C(CCl)O1; reaction energy 27 ± 1 kcal/mol
2. CS/C=C\C(O)=C/Cl; reaction energy 12 ± 1 kcal/mol
3. CSC=C=C(O)CCl; reaction energy 28 ± 1 kcal/mol
4. C/[S+]=C/C/C([O-])=C/Cl; reaction energy 57 ± 2 kcal/mol